Loss of acetylene: 6 computed examples (gas phase, no zero-point energy; closed-shell steps only)

barrier in kJ/mol
C=CC(=C=C=O)C(C)Cl | C#C.CC(Cl)C#CC=O | 320 ± 3
C=CC/C(O)=C/C1CCC1 | C#C.C=C(O)CC1CCC1 | 307 ± 2
C=CC/C=C(\O)CC(C)(C)C | C#C.C=CC(O)CC(C)(C)C | 333 ± 2
C#CC/C=C(\O)C[Si](C)(C)C | C#C.C=CC(=O)C[Si](C)(C)C | 213 ± 3
C#CC(=N)OC | C#C.COC#N | 439 ± 2
C#C[C@@]1(O)O[C@H]1C | C#C.CC1OC1=O | 320 ± 1